Calculated relative energies of isomers, kcal/mol (electronic energies, gas phase; best shapes found)

SC1CSC=N1 < SC1N=CCS1 < S=C/N=C\CS < C1CN2SC2S1 < S=CC/N=C/S < S=CC/N=C\S < [S-]C1[NH+]=CCS1
0.0, 3.9 ± 0.4, 19.1 ± 0.4, 19.7 ± 0.4, 22.5 ± 0.4, 22.8 ± 0.4, 30.0 ± 0.4

CCC1=CC=C[SiH2]O1 < CCc1ccc([SiH3])o1 < C/C=C1/C=CC([SiH3])O1 < CCC(=O)C=C=C[SiH3] < [SiH3]C1C=CC2(CC2)O1 < CC=C=C/C=C(\O)[SiH3] < CC=C=CCC(=O)[SiH3] < CCC1=[O+]C([SiH2-])C=C1
0.0, 26.5 ± 0.6, 45.2 ± 0.6, 51.1 ± 0.6, 63.0 ± 0.6, 64.6 ± 0.6, 65.8 ± 0.6, 67.1 ± 0.6

CC(ON)C1=NCCC1 < C=N/C(=C\C)C(C)ON < C=C[C@@H](N=C)[C@@H](C)ON < C=C[C@@H](N=C)[C@H](C)ON
0.0, 22.3 ± 0.6, 26.1 ± 0.6, 28.1 ± 0.6

C[Si](C)(C)c1ccc(Cl)o1 < C[Si](C)(C)C=C=CC(=O)Cl < C[Si](C)(C)C(=O)C=C=CCl < C[Si]1(C)C[C@@](O)(Cl)[C@H]2C=C21
0.0, 13.9 ± 0.7, 38.4 ± 0.7, 44.5 ± 0.7

COP(=O)(OC)c1ccc(C#N)o1 < COP(=O)(C=C=CC(=O)C#N)OC < COP(=O)(C#CCC(=O)C#N)OC < COP1(O)=C2OC(C#N)=CC2CO1
0.0, 27.4 ± 0.9, 34.0 ± 0.9, 54.7 ± 0.9

COOCC(=O)OCC(N)=O < COOCC1(O)NC(=O)CO1 < COOCC(=O)OCC(=N)O < COOCC1(O)OCC(=N)O1 < COOCC(=O)O/C=C(\N)O
0.0, 7.2 ± 0.8, 14.4 ± 0.8, 22.2 ± 0.8, 27.6 ± 0.8

CC(=O)Nc1ccc(CO)o1 < CC(=O)N1[C@@H]2C=C(CO)O[C@@H]21 < CC(=O)/[NH+]=C1\CC=C(C[O-])O1
0.0, 36.2 ± 0.8, 74.3 ± 0.8

C#Cc1ccc(Cl)o1 < C#CC=C=CC(=O)Cl < C#CC(=O)C=C=CCl < C=C=C1C=C=C(Cl)O1
0.0, 18.5 ± 0.6, 30.9 ± 0.6, 62.3 ± 0.6

O=NOCOC(=O)COS(=O)(=O)O < O=C(COS(=O)(=O)O)OC[N+](=O)[O-] < O=C(COS(=O)(=O)O)O/C=[N+](/[O-])O < O=NCOC1(COS(=O)(=O)O)OO1
0.0, 2.5 ± 0.9, 17.4 ± 0.9, 73.5 ± 0.9

CNC(=C=O)C=N < CNC1=CNC1=O < C=[NH+]/C(C=N)=C/[O-] < C[N-]C(=C=O)C=[NH2+]
0.0, 2.4 ± 0.5, 3.5 ± 0.6, 26.4 ± 2.1